Loss of ketene: 6 computed examples (gas phase, electronic energies; products apart; closed-shell steps only; machine-learned potential)

barrier, reaction energy in kJ/mol
C=CC(=O)CC(=C)O → C=C=O.C=CC(=C)O: 161 ± 1, 109 ± 1
C[Si](C)(Cl)CC(=O)O → C=C=O.C[Si](C)(O)Cl: 170 ± 2, 56 ± 2
C#COC(=C)C(CN)CCBr → C#CC(CN)CCBr.C=C=O: 190 ± 3, -9 ± 3
C#COC(=C)C(CN)CCBr → C=C=C(CN)CCBr.C=C=O: 193 ± 3, -16 ± 3
C=CO[C@@H]1ON=C1[C@H](C)Cl → C=C=O.CC(Cl)C1=CON1: 280 ± 3, 82 ± 3
C=CO/C(=C/C(=O)C#N)CC → C=C=O.CC/C=C\C(=O)C#N: 376 ± 3, 52 ± 3